Calculated reactions, lowest barriers found (gas phase, electronic energies; reactants and products apart; closed-shell steps only; from a machine-learned potential)

Reactions of C#CC(O)=C=O
  C#C[C]O.[C-]#[O+]   reaction energy 147 ± 1 kJ/mol, barrier 157 ± 1 kJ/mol  (dissociation)
  O=C=C=C=CO   reaction energy -3 ± 1 kJ/mol, barrier 344 ± 1 kJ/mol  ([1,3] shift of a group)


Reactions of CCC(CC)(CC)OC
  CC=C(CC)CC.CO   reaction energy 66 ± 2 kJ/mol, barrier 273 ± 2 kJ/mol  (loss of methanol)
  C=O.CCC(CC)CC   reaction energy 50 ± 2 kJ/mol, barrier 368 ± 8 kJ/mol  (loss of formaldehyde)
  CC.[CH2-][O+]=C(CC)CC   reaction energy 281 ± 2 kJ/mol, barrier 387 ± 2 kJ/mol  (loss of ethane)
  CCC(C)(CC)COC   reaction energy 3 ± 2 kJ/mol, barrier 423 ± 2 kJ/mol
  C=C(CC)CC.COC   reaction energy 108 ± 2 kJ/mol, barrier 451 ± 2 kJ/mol
  C/C=C(/CC)OC.CC   reaction energy 83 ± 2 kJ/mol, barrier 459 ± 2 kJ/mol  (loss of ethane)
  C/C=C(\CC)OC.CC   reaction energy 74 ± 2 kJ/mol, barrier 477 ± 2 kJ/mol  (loss of ethane)


Reactions of C=CC(Cc1ccccc1)OC#N
  O=C=NC/C=C/Cc1ccccc1   reaction energy -99 ± 4 kJ/mol, barrier 77 ± 4 kJ/mol  ([3,3] sigmatropic shift)


Reactions of CC1=C(P)C1=O.N#C/C=C\OO
  C[C@@]1(O)C(P)=C1O[C@@H](C#N)C=O   reaction energy -236 ± 4 kJ/mol, barrier 85 ± 9 kJ/mol
  CC1(/N=C/C=C\OO)C(=O)C1=P   reaction energy 22 ± 4 kJ/mol, barrier 165 ± 4 kJ/mol  (addition)


Reactions of C=CC(F)OC#N
  O=C=NC/C=C/F   reaction energy -89 ± 2 kJ/mol, barrier 87 ± 2 kJ/mol  ([3,3] sigmatropic shift)
  O=C=NC/C=C\F   reaction energy -90 ± 2 kJ/mol, barrier 92 ± 2 kJ/mol  ([3,3] sigmatropic shift)
  C=C=CF.N=C=O   reaction energy 44 ± 2 kJ/mol, barrier 209 ± 2 kJ/mol  (loss of isocyanic acid)
  N#CO[C@@H]1C[C@H]1F   reaction energy 63 ± 2 kJ/mol, barrier 322 ± 2 kJ/mol
  C=C=COC#N.F   reaction energy 130 ± 2 kJ/mol, barrier 337 ± 2 kJ/mol  (loss of hydrogen fluoride)
  N=C1CC=C(F)O1   reaction energy -82 ± 2 kJ/mol, barrier 454 ± 9 kJ/mol


Reactions of CCC(=C1CC1)C(C)N
  C=CC(CC)=C1CC1.N   reaction energy 53 ± 3 kJ/mol, barrier 297 ± 3 kJ/mol  (loss of ammonia)
  CC[C@@]1(C2CC2)N[C@@H]1C   reaction energy -5 ± 3 kJ/mol, barrier 304 ± 3 kJ/mol
  CC=N.CCC=C1CC1   reaction energy 83 ± 3 kJ/mol, barrier 421 ± 3 kJ/mol


Reactions of N=C(C#CF)O/C=C\Cl
  N=C=C=C(F)C(Cl)C=O   reaction energy -72 ± 3 kJ/mol, barrier 140 ± 3 kJ/mol  ([3,3] sigmatropic shift)


Reactions of COC([O-])(F)/C=C/CCl
  COC(O)(F)/[C-]=C/CCl   reaction energy 151 ± 3 kJ/mol, barrier 231 ± 3 kJ/mol  ([1,3] hydrogen shift)


Reactions of COC(N)COCN
  CO.N=CCOCN   reaction energy 73 ± 2 kJ/mol, barrier 244 ± 2 kJ/mol  (loss of methanol)
  CO.N/C=C\OCN   reaction energy 69 ± 2 kJ/mol, barrier 246 ± 2 kJ/mol  (loss of methanol)
  C=N.COC(N)CO   reaction energy 68 ± 2 kJ/mol, barrier 253 ± 2 kJ/mol
  CN.COC(N)C=O   reaction energy 51 ± 2 kJ/mol, barrier 297 ± 2 kJ/mol  (loss of methylamine)
  C=C(N)OC.NCO   reaction energy 38 ± 2 kJ/mol, barrier 336 ± 2 kJ/mol
  COC1COCN1.N   reaction energy 17 ± 2 kJ/mol, barrier 352 ± 3 kJ/mol  (loss of ammonia)
  COC(C)N.NC=O   reaction energy -54 ± 2 kJ/mol, barrier 414 ± 3 kJ/mol


Reactions of C=C1CC(N(Cl)C(O)=S)CN1
  C=C1CC(N(Cl)C(=O)S)CN1   reaction energy -12 ± 3 kJ/mol, barrier 116 ± 3 kJ/mol  ([1,3] hydrogen shift)
  C=C1CC=CN1.O/C(S)=N/Cl   reaction energy 90 ± 3 kJ/mol, barrier 221 ± 3 kJ/mol
  O[C@@H]1SCC2=C[C@H](CN2)N1Cl   reaction energy 115 ± 3 kJ/mol, barrier 267 ± 3 kJ/mol


Reactions of C=NCC(C)(S)CC=O
  C=NC.CC(=S)CC=O   reaction energy 89 ± 3 kJ/mol, barrier 187 ± 3 kJ/mol
  C=NC[C@@]1(C)C[C@@H](O)S1   reaction energy -3 ± 3 kJ/mol, barrier 195 ± 3 kJ/mol
  C=C(S)CC=O.C=NC   reaction energy 106 ± 3 kJ/mol, barrier 251 ± 3 kJ/mol
  C=NCC(C)=S.CC=O   reaction energy 81 ± 3 kJ/mol, barrier 331 ± 3 kJ/mol  (loss of acetaldehyde)


Reactions of C[C@@H](OC#N)[C@@H](CO)N(C)P
  C/C=C(\CO)N(C)P.N=C=O   reaction energy -37 ± 3 kJ/mol, barrier 142 ± 3 kJ/mol  (loss of isocyanic acid)
  C=CC(CO)N(C)P.N=C=O   reaction energy -7 ± 3 kJ/mol, barrier 154 ± 3 kJ/mol  (loss of isocyanic acid)
  C=C(C(C)OC#N)N(C)P.O   reaction energy 31 ± 3 kJ/mol, barrier 299 ± 3 kJ/mol  (loss of water)
  C[C@H]1O[C]NOC[C@H]1N(C)P   reaction energy 245 ± 3 kJ/mol, barrier 319 ± 4 kJ/mol